Computed reactant, transition state and product (electronic energies, gas phase; machine-learned potential, ±0.5 kcal/mol)

FC#C/C(F)=C\CF → FC=C=C(F)/C=C/F ([1,5] hydrogen shift)

11
reactant, positions in Å
F -1.30 0.58 3.45
C -0.86 0.75 2.27
C -0.43 0.90 1.16
C 0.05 1.13 -0.16
F 0.06 2.43 -0.51
C 0.49 0.22 -1.03
C 0.53 -1.23 -0.72
F -0.32 -1.92 -1.59
H 0.82 0.56 -2.00
H 0.20 -1.44 0.29
H 1.53 -1.64 -0.87

11
transition state, 38 kcal/mol above the reactant
F -0.45 -0.51 2.70
C -0.53 0.12 1.56
C -0.18 1.26 1.08
C 0.13 1.39 -0.27
F -0.02 2.56 -0.89
C 0.41 0.28 -1.02
C 0.38 -1.01 -0.40
F 0.13 -2.04 -1.24
H 0.36 0.33 -2.10
H -0.62 -0.76 0.54
H 1.15 -1.28 0.32

11
product, -12 kcal/mol relative to the reactant
F -0.53 0.02 3.06
C -1.18 0.25 1.90
C -0.55 0.63 0.83
C -0.02 0.96 -0.32
F 0.07 2.26 -0.67
C 0.55 0.07 -1.32
C 1.18 -1.04 -0.97
F 1.67 -1.88 -1.89
H 0.46 0.35 -2.36
H -2.24 0.08 1.99
H 1.35 -1.37 0.04

Changing bonds at start, saddle and product (Å; atoms numbered as listed): C7-H10 1.09, 1.40, 4.66; C2-H10 3.13, 1.36, 1.08


CC1=CSC(N)N1 → CC(=C/[S-])/[NH+]=C\N (ring opening)

15
reactant, positions in Å
C 0.64 2.10 0.18
C -0.13 0.83 0.08
C -1.23 0.49 0.76
S -1.89 -1.06 0.27
C -0.34 -1.42 -0.69
N 0.53 -2.40 -0.09
N 0.36 -0.15 -0.79
H 0.16 2.80 0.86
H 1.66 1.92 0.52
H 0.71 2.58 -0.80
H -1.71 1.08 1.52
H -0.64 -1.79 -1.67
H 0.88 -2.03 0.79
H 0.02 -3.25 0.12
H 0.56 0.16 -1.73

15
transition state, 18 kcal/mol above the reactant
C 0.55 1.92 0.63
C -0.06 0.73 -0.03
C -1.37 0.55 -0.36
S -2.03 -0.75 -1.24
C 0.51 -1.53 -0.47
N -0.05 -2.08 0.62
N 0.84 -0.26 -0.54
H 1.09 1.66 1.54
H 1.27 2.42 -0.04
H -0.23 2.64 0.88
H -2.04 1.35 -0.05
H 0.93 -2.21 -1.20
H -0.47 -2.98 0.47
H -0.63 -1.45 1.15
H 1.37 -0.01 -1.36

15
product, +11 kcal/mol relative to the reactant
C 0.63 1.92 0.53
C -0.13 0.74 0.01
C -1.48 0.65 -0.00
S -2.50 -0.54 -0.70
C 0.67 -1.56 -0.43
N -0.28 -2.19 0.24
N 0.72 -0.25 -0.55
H 1.25 1.66 1.39
H 1.29 2.34 -0.24
H -0.06 2.71 0.82
H -1.98 1.48 0.50
H 1.48 -2.11 -0.88
H -0.23 -3.20 0.19
H -1.25 -1.75 0.15
H 1.55 0.10 -1.01

Changing bonds at start, saddle and product (Å; atoms numbered as listed): S4-C5 1.86, 2.77, 3.34